Calculated reactions and barriers (electronic energies, gas phase; reactants and products apart; closed-shell steps only; from a machine-learned potential)

reactant: C[C:1](C1(OP[SH:3])CN1)=[S:2]
product: C[C@@:1]1([SH:2])[C@]2(CN2)OP[S:3]1
bonds: broken S3-H4; formed C1-S3, S2-H4
barrier: 1.80 ± 0.03 eV
reaction energy: -0.34 ± 0.03 eV

reactant: CC(=[S:1])[C:2]1(OPS)[CH2:3][NH:4]1
product: C/C([SH:1])=[C:2](\OPS)[CH:3]=[NH:4]
bonds: broken C2-N4, C3-H5; formed S1-H5
barrier: 2.06 ± 0.09 eV
reaction energy: -0.43 ± 0.03 eV

reactant: C[C:1](C1(OP[SH:3])CN1)=[S:2]
product: C[C@@H:1]1[C@]2(CN2)OP[S:3][S:2]1
bonds: broken S3-H4; formed C1-H4, S2-S3
barrier: 2.65 ± 0.09 eV
reaction energy: -0.57 ± 0.03 eV


reactant: CO[P:1](C)[O:2][CH3:3]
product: CO[PH:1]C.[O:2]=[CH2:3]
bonds: broken P1-O2, C3-H4; formed P1-H4
barrier: 3.09 ± 0.02 eV
reaction energy: +1.74 ± 0.02 eV

reactant: CO[P:1](O[CH3:3])[CH3:2]
product: CO/[P:1]=[O+]\[CH2-:3].[CH4:2]
bonds: broken P1-C2, C3-H4; formed C2-H4
barrier: 3.73 ± 0.02 eV
reaction energy: +2.63 ± 0.09 eV


reactant: C[NH:1][C:2]1(C)P(O)CNC(=[O:4])[S:3]1
product: C/[N:1]=[C:2](\C)P(O)CNC(=[S:3])[OH:4]
bonds: broken N1-H5, C2-S3; formed O4-H5
barrier: 1.34 ± 0.03 eV
reaction energy: +0.71 ± 0.04 eV

reactant: CC1([NH:1]C)P(O)CN[C:3](=O)[S:2]1
product: CC1([S-:2])P(O)CN[C:3](=O)[NH+:1]1C
bonds: broken S2-C3; formed N1-C3
barrier: 1.45 ± 0.03 eV
reaction energy: +0.74 ± 0.03 eV

reactant: CC1([NH:1]C)P([OH:4])CN[C:3](=O)[S:2]1
product: CC(P1CN[C:3](=O)[O:4]1)([NH2+:1]C)[S-:2]
bonds: broken S2-C3, O4-H5; formed N1-H5, C3-O4
barrier: 1.58 ± 0.03 eV
reaction energy: +0.36 ± 0.04 eV

reactant: CNC1(C)SC(=[O:1])[NH:2]CP1O
product: CNC1(C)SC([OH:1])=[N:2]CP1O
bonds: broken N2-H3; formed O1-H3
barrier: 1.79 ± 0.03 eV
reaction energy: +0.42 ± 0.03 eV


reactant: C=[C:1]1C=C[N:2]1OSC=S
product: C=[C:1]=C/C=[N:2]/OSC=S
bonds: broken C1-N2
barrier: 0.94 ± 0.03 eV
reaction energy: -0.58 ± 0.03 eV

reactant: S=[CH:4][S:3][O:2]N1C=CC1=[CH2:1]
product: C1=C([CH3:1])[N+]([O-:2])=C1.S=[C:4]=[S:3]
bonds: broken O2-S3, C4-H5; formed C1-H5
barrier: 1.91 ± 0.09 eV
reaction energy: -0.22 ± 0.03 eV


reactant: C[C@H:4]1C(=[CH2:1])N=C(OO)N[C@@H:2]1[CH3:3]
product: C/[CH:4]=C(\N=C(/N[CH:2]=[CH2:3])OO)[CH3:1]
bonds: broken C2-C4, C3-H5; formed C1-H5
barrier: 2.69 ± 0.04 eV
reaction energy: +1.01 ± 0.03 eV

reactant: C[C@@H]1[C@@H](C)C(=[CH2:1])N=C(OO)[NH:2]1
product: C[C@@H]1[C@@H](C)C([CH3:1])=NC(OO)=[N:2]1
bonds: broken N2-H3; formed C1-H3
barrier: 2.80 ± 0.03 eV
reaction energy: -0.03 ± 0.03 eV


reactant: NC(=O)[C:1]1([OH:2])C(=S)CC[NH:3]1
product: NC(=O)[C:1](C(=S)CC[NH2:3])=[O:2]
bonds: broken C1-N3, O2-H4; formed N3-H4
barrier: 1.66 ± 0.03 eV
reaction energy: +0.45 ± 0.03 eV

reactant: NC(=O)C1(O)N[CH2:1][CH2:2]C1=S
product: NC(=O)C(O)([NH+]=[CH2:1])C([S-])=[CH2:2]
bonds: broken C1-C2
barrier: 2.19 ± 0.03 eV
reaction energy: +1.37 ± 0.03 eV

reactant: OC1(C([NH2:1])=[O:2])NCCC1=S
product: OC1(C(=[NH:1])[OH:2])NCCC1=S
bonds: broken N1-H3; formed O2-H3
barrier: 2.39 ± 0.03 eV
reaction energy: +0.67 ± 0.03 eV

reactant: NC(=O)[C:1]1([OH:2])C(=S)CC[NH:3]1
product: NC(=O)[C:1]1=[N:3]CCC1=S.[OH2:2]
bonds: broken C1-O2, N3-H4; formed O2-H4
barrier: 2.62 ± 0.03 eV
reaction energy: +0.50 ± 0.03 eV

reactant: NC(=O)C1(O)[NH:1]CC[C:2]1=[S:3]
product: NC(=O)[C@@]1(O)[N:1]2CC[C@:2]12[SH:3]
bonds: broken N1-H4; formed N1-C2, S3-H4
barrier: 3.02 ± 0.03 eV
reaction energy: +1.42 ± 0.03 eV


reactant: CCC(C)(/C=N/C)[P:1]([CH3:2])[OH:3]
product: CCC(C)(/C=N/C)[P:1]=[O:3].[CH4:2]
bonds: broken P1-C2, O3-H4; formed C2-H4
barrier: 3.13 ± 0.03 eV
reaction energy: +0.93 ± 0.03 eV

reactant: CC[C:1](C)(/C=N/C)[P:2](C)[OH:3]
product: CC[CH:1](C)/C=N/C.C[P:2]=[O:3]
bonds: broken C1-P2, O3-H4; formed C1-H4
barrier: 3.27 ± 0.03 eV
reaction energy: +1.06 ± 0.03 eV


reactant: C(=C1\CCOCOC1=[O:2])/[CH3:1]
product: C(C1=C([OH:2])OCOCC1)=[CH2:1]
bonds: broken C1-H3; formed O2-H3
barrier: 1.85 ± 0.02 eV
reaction energy: +0.77 ± 0.02 eV

reactant: C/[CH:1]=C1/CCO[CH2:2][O:3][C:4]1=O
product: C[CH2:1]C(CCO[CH:2]=[O:3])=[C:4]=O
bonds: broken C2-H5, O3-C4; formed C1-H5
barrier: 2.69 ± 0.02 eV
reaction energy: +0.19 ± 0.02 eV

reactant: C/C=C1/CCO[CH2:1][O:2][C:3]1=O
product: C/C=C(/CCO[CH:1]=[O:2])[CH:3]=O
bonds: broken C1-H4, O2-C3; formed C3-H4
barrier: 2.91 ± 0.02 eV
reaction energy: +0.02 ± 0.02 eV

reactant: O=[C:3]1/C(=C\[CH3:1])CCOC[O:2]1
product: O=[C:3]=C(C=[CH2:1])CCOC[OH:2]
bonds: broken C1-H4, O2-C3; formed O2-H4
barrier: 3.11 ± 0.02 eV
reaction energy: +1.17 ± 0.02 eV

reactant: C/C=C1\C(=O)OC[O:3][CH2:2][CH2:1]1
product: C/C=C(\C(=O)OC[OH:3])[CH:1]=[CH2:2]
bonds: broken C1-H4, C2-O3; formed O3-H4
barrier: 3.50 ± 0.02 eV
reaction energy: +0.28 ± 0.02 eV


reactant: O=C=C(N=[S:1])[N:2]1C[CH2:3]1
product: O=C=C1N=[S+:1][CH2:3]C[N-:2]1
bonds: broken N2-C3; formed S1-C3
barrier: 1.51 ± 0.03 eV
reaction energy: -0.94 ± 0.02 eV

reactant: O=[C:1]=C(N=[S:2])N1[CH2:3][CH2:4]1
product: O=[C:1]1C2=N[S:2][CH2:4]N2[CH2:3]1
bonds: broken C3-C4; formed C1-C3, S2-C4
barrier: 1.83 ± 0.09 eV
reaction energy: -1.63 ± 0.02 eV

reactant: C(=C(N=[S:2])N1[CH2:3][CH2:4]1)=[O:1]
product: [C]1C2=N[S:2][CH2:4]N2[CH2:3][O:1]1
bonds: broken C3-C4; formed O1-C3, S2-C4
barrier: 1.87 ± 0.09 eV
reaction energy: -0.16 ± 0.03 eV

reactant: O=C=C(N=[S:1])N1C[CH2:2]1
product: O=C=C1[N-][SH+:1][CH:2]2CN12
bonds: broken C2-H3; formed S1-C2, S1-H3
barrier: 2.39 ± 0.09 eV
reaction energy: +0.79 ± 0.03 eV


reactant: CC1=C(C=O)[NH:1][O:2][CH2:3][O:4]1
product: CC(C(C=O)=[NH:1])=[O:4].[O:2]=[CH2:3]
bonds: broken N1-O2, C3-O4
barrier: 0.85 ± 0.03 eV
reaction energy: -0.59 ± 0.03 eV

reactant: C(C1=C([CH3:1])OCON1)=[O:2]
product: C(=C1\NOCOC1=[CH2:1])/[OH:2]
bonds: broken C1-H3; formed O2-H3
barrier: 1.58 ± 0.03 eV
reaction energy: +0.81 ± 0.03 eV


reactant: ClC1=[N:3]CC1Cl.S/C=C1\[CH2:1][O:2]1
product: S/C=C(\[CH2:1][N+:3]1=C(Cl)C(Cl)C1)[O-:2]
bonds: broken C1-O2; formed C1-N3
barrier: 0.50 ± 0.03 eV
reaction energy: -0.48 ± 0.03 eV

reactant: C(/[SH:1])=[C:2]1/CO1.ClC1C[N:4]=[C:3]1Cl
product: Cl[C@H]1C[NH:4][C@:3]1(Cl)[C@@:2]1(C=[S:1])CO1
bonds: broken S1-H5; formed C2-C3, H5-N4
barrier: 0.68 ± 0.03 eV
reaction energy: -1.38 ± 0.03 eV

reactant: C(/[SH:1])=[C:2]1/CO1.ClC1C[N:4]=[C:3]1Cl
product: Cl[C@H]1C[NH:4][C@@:3]1(Cl)[C@:2]1(C=[S:1])CO1
bonds: broken S1-H5; formed C2-C3, H5-N4
barrier: 0.73 ± 0.03 eV
reaction energy: -1.33 ± 0.03 eV

reactant: ClC1=[N:3]C[CH:4]1Cl.S/[CH:1]=[C:2]1\CO1
product: S[CH2:1][C:2]1([N:3]2C[C:4](Cl)=C2Cl)CO1
bonds: broken C4-H5; formed C1-H5, C2-N3
barrier: 1.51 ± 0.03 eV
reaction energy: -0.96 ± 0.03 eV

reactant: C1(=[CH:2]/[SH:1])/[CH2:3][O:4]1.ClC1C[N:6]=[C:5]1Cl
product: ClC1C[NH:6][C:5]1(Cl)[CH:2]1C([O-:4])=[CH:3][SH+:1]1
bonds: broken C3-O4, C3-H7; formed S1-C3, C2-C5, H7-N6
barrier: 2.22 ± 0.04 eV
reaction energy: -0.68 ± 0.03 eV


reactant: C[C:1]1(C)[N:2]2O[SiH2][N:4]1[CH2:3]2
product: C[C:1](C)=[N:2]O[SiH2][N:4]=[CH2:3]
bonds: broken C1-N4, N2-C3
barrier: 1.27 ± 0.03 eV
reaction energy: -1.36 ± 0.03 eV

reactant: C[C:1]1(C)[N:2]2O[SiH2][N:4]1[CH2:3]2
product: C[C:1](C)=[N:4][SiH2]O[N:2]=[CH2:3]
bonds: broken C1-N2, C3-N4
barrier: 1.54 ± 0.02 eV
reaction energy: -1.40 ± 0.03 eV